Lowest calculated barriers found (electronic energies, gas phase; relative to separate molecules; products apart, ions in contact; closed-shell steps only; machine-learned potential)

From CC1=C2NC(CCC2=S)C1

| product | barrier (kJ/mol) | reaction energy (kJ/mol) | kind |
|---|---|---|---|
| C=C1CC2CCC(S)=C1N2 | 72 ± 3 | 8 ± 3 | [1,5] hydrogen shift |
| C[C@@H]1C[C@@H]2CCC(=S)C1=N2 | 306 ± 9 | 70 ± 3 | [1,3] hydrogen shift |
| CC1(C#N)CCCCC1=S | 335 ± 9 | -173 ± 3 |  |


From NC(=O)[C@H]1CC[C@@H](N)CC1

| product | barrier (kJ/mol) | reaction energy (kJ/mol) | kind |
|---|---|---|---|
| N=C(O)[C@H]1CC[C@@H](N)CC1 | 211 ± 3 | 48 ± 3 | [1,3] hydrogen shift |
| N.NC(=O)C1CC=CCC1 | 304 ± 3 | 60 ± 3 | loss of ammonia |
| NC(O)=C1CCC(N)CC1 | 311 ± 3 | 97 ± 3 | [1,3] hydrogen shift |
| N.NC1CCC(=C=O)CC1 | 351 ± 3 | 157 ± 3 | loss of ammonia |
| N=C=O.NC1CCCCC1 | 383 ± 3 | 67 ± 3 | loss of isocyanic acid |
| NC(=O)NC1CCCCC1 | 397 ± 4 | -35 ± 3 |  |
| CCC(CCC=N)C(N)=O | 429 ± 3 | 67 ± 3 |  |


From C=C(F)P1SC(O)([SiH3])CC1=C

| product | barrier (kJ/mol) | reaction energy (kJ/mol) | kind |
|---|---|---|---|
| C=C1C[C@@]2([SiH3])O[C@@](C)(F)P1S2 | 197 ± 3 | -71 ± 3 |  |
| C=C(F)P(S)C(=C)CC(=O)[SiH3] | 204 ± 3 | 55 ± 3 |  |
| C=C(F)P1SC([SiH3])=CC1=C.O | 251 ± 3 | 17 ± 3 | loss of water |
| C=CP1SC(O)([SiH2]F)CC1=C | 254 ± 3 | -211 ± 3 |  |
| C=C(F)P(S)C(=C)CC(O)=[SiH2] | 263 ± 9 | 166 ± 3 |  |
| C=C(F)P(O)C(=C)CC([SiH3])=S | 267 ± 3 | 50 ± 3 |  |
| O[C@@]1([SiH3])C=C2CC[C@H](F)P2S1 | 274 ± 9 | -47 ± 3 |  |
| C=C(C)P(SC(O)=[SiH2])C(=C)F | 274 ± 3 | 153 ± 3 |  |
| OC1([SiH3])CC2=P(=C(F)CC2)S1 | 300 ± 9 | 163 ± 12 | ring closure (ring of 5) |
| C=C(C)P(SC(=O)[SiH3])C(=C)F | 387 ± 3 | 27 ± 3 |  |


From COC(=O)[C@H]1CC[C@@H](CN)CC1

| product | barrier (kJ/mol) | reaction energy (kJ/mol) | kind |
|---|---|---|---|
| C=O.NC[C@H]1CC[C@@H]([C]O)CC1 | 468 ± 4 | 377 ± 4 | loss of formaldehyde |


From CCCCC(N)CO

| product | barrier (kJ/mol) | reaction energy (kJ/mol) | kind |
|---|---|---|---|
| CCCCC([NH3+])[CH-]O | 316 ± 2 | 295 ± 2 | [1,3] hydrogen shift |


From CC(C)(C)C1(C)[SiH2]C1=S

| product | barrier (kJ/mol) | reaction energy (kJ/mol) | kind |
|---|---|---|---|
| C=C(C)C.CC1=C(S)[SiH2]1 | 192 ± 3 | 56 ± 3 |  |


From CNC/C(C)=C/N(C)C

| product | barrier (kJ/mol) | reaction energy (kJ/mol) | kind |
|---|---|---|---|
| C=C(C)CN(C)C.C=N | 238 ± 3 | 67 ± 3 |  |


From C/C=C(\Br)NC.CC1=C(Br)PC1

| product | barrier (kJ/mol) | reaction energy (kJ/mol) | kind |
|---|---|---|---|
| CN[C@@H](Br)[C@H](C)[C@]1(C)CP=C1Br | 112 ± 4 | -106 ± 4 | addition |
| C/N=C(\Br)[C@@H](C)[C@@]1(Br)PC[C@@H]1C | 118 ± 4 | -133 ± 4 | addition |
| CC/C(Br)=N/C.CC1=C(Br)PC1 | 141 ± 9 | -43 ± 4 |  |
| C/N=C(/Br)[C@@H](C)[C@@]1(Br)PC[C@@H]1C | 154 ± 4 | -97 ± 4 | addition |
| C/C=C(\Br)[NH+](C)C1=C(C)CP1.[Br-] | 170 ± 4 | 50 ± 4 | substitution at carbon |
| CC[C@@](Br)(NC)[C@]1(Br)PC=C1C | 172 ± 4 | -93 ± 4 | addition |


From CC(=O)C1CCCCC1

| product | barrier (kJ/mol) | reaction energy (kJ/mol) | kind |
|---|---|---|---|
| C=C(O)C1CCCCC1 | 284 ± 2 | 46 ± 2 | [1,3] hydrogen shift |
| C=CCCC/C=C(/C)O | 285 ± 2 | 134 ± 2 |  |
| CC(O)=C1CCCCC1 | 299 ± 2 | 46 ± 2 | [1,3] hydrogen shift |
| C1=CCCCC1.CC=O | 356 ± 2 | 122 ± 2 | loss of acetaldehyde |
| C.O=C=C1CCCCC1 | 375 ± 2 | 111 ± 2 | loss of methane |
| C1CCCCC1.C=C=O | 383 ± 2 | 121 ± 2 | loss of ketene |
| C[C@@]1(O)[C@@H]2CCC[C@H]1C2 | 397 ± 2 | 86 ± 2 |  |


From CCOCC(O)ON

| product | barrier (kJ/mol) | reaction energy (kJ/mol) | kind |
|---|---|---|---|
| CCOCC=O.NO | 219 ± 2 | 69 ± 2 |  |
| CCO/C=C/ON.O | 292 ± 2 | 93 ± 2 | loss of water |
| C=C.NOC(O)CO | 298 ± 2 | 73 ± 2 | loss of ethylene |


From C[C@H]1CC[C@@H](c2cccs2)CC1

| product | barrier (kJ/mol) | reaction energy (kJ/mol) | kind |
|---|---|---|---|
| C[C@@H]1CC[C@H]2[C@@H](C1)[C@]21C=CCS1 | 393 ± 4 | 120 ± 4 |  |
| CC1CCC(=C=C/C=C\S)CC1 | 401 ± 4 | 190 ± 4 |  |


From O=CC(CO)C(=O)CO

| product | barrier (kJ/mol) | reaction energy (kJ/mol) | kind |
|---|---|---|---|
| O=C1CO[C@@H](O)[C@H]1CO | 158 ± 2 | -28 ± 2 |  |
| C=C(C=O)C(=O)CO.O | 197 ± 2 | 39 ± 2 | loss of water |
| O=C(CO)[C@@H]1CO[C@H]1O | 236 ± 2 | 47 ± 2 |  |
| O/C=C1\O[C@@H](O)[C@@H]1CO | 237 ± 2 | 86 ± 2 |  |
| O=C(CO)/C(=C\O)CO | 254 ± 2 | -1 ± 2 | [1,3] hydrogen shift |
| O=C/C(CO)=C(/O)CO | 276 ± 2 | 13 ± 2 | [1,3] hydrogen shift |
| O=CC(CO)/C(O)=C\O | 295 ± 2 | 47 ± 2 | [1,3] hydrogen shift |
| C=O.O=CC(C=O)CO | 463 ± 2 | 111 ± 2 | loss of formaldehyde |